Loss of ketene, calculated reaction energy (electronic energies, gas phase; products apart; closed-shell steps only)

(reaction energy; kcal/mol)
CC(=O)Oc1cccc2ccccc12 → C=C=O.Oc1cccc2ccccc12: 33.8 ± 0.6
CC(=O)C(C=O)N=N → C=C=O.N/N=C/C=O: 16.1 ± 0.6
C=C(O)O/C=C\C → C=C=O.CCC=O: 3.1 ± 0.3
C=C(O)O/C=C\C → C/C=C\O.C=C=O: 11.6 ± 0.3
C=COC(C)(S)C(=C)C → C=C=O.CC(C)=C(C)S: 3.1 ± 0.6
CC(=O)C(C=O)N=N → C=C=O.N=N/C=C/O: 27.7 ± 0.6